Reactions found by calculation (gas phase, no zero-point energy; reactants and products apart; ±0.6 kcal/mol)

C[C:1](C(F)F)=[C:2]=O.[BrH:3] → C[CH:1](C(F)F)[C:2](=O)[Br:3] (addition): broken Br3-H4; formed C1-H4, C2-Br3; activation energy 15.2 kcal/mol; energy change -29.1 kcal/mol

CC(=[C:1]=O)[CH:2](F)[F:3].[BrH:4] → C/C([C:1](=O)[Br:4])=[CH:2]\F.[FH:3] (exchange): broken C2-F3, Br4-H5; formed C1-Br4, F3-H5; activation energy 21.4 kcal/mol; energy change -12.5 kcal/mol

CC(C(F)F)=[C:1]=[O:2].[BrH:3] → C/C(C(F)F)=[C:1](\[OH:2])[Br:3] (addition): broken Br3-H4; formed C1-Br3, O2-H4; activation energy 34.5 kcal/mol; energy change -11.8 kcal/mol

CC(C(F)F)=[C:1]=[O:2].[BrH:3] → C/C(C(F)F)=[C:1](/[OH:2])[Br:3] (addition): broken Br3-H4; formed C1-Br3, O2-H4; activation energy 35.2 kcal/mol; energy change -11.7 kcal/mol

C[CH:1]=[C:2]=O.[BrH:3] → C[CH2:1][C:2](=O)[Br:3] (addition): broken Br3-H4; formed C1-H4, C2-Br3; activation energy 10.9 kcal/mol; energy change -31.3 kcal/mol

C[CH:1]=[C:2]=O.[BrH:3] → C[CH2:1][Br:3].[O+]#[C-:2] (exchange): broken C1-C2, Br3-H4; formed C1-Br3, C1-H4; activation energy 28.4 kcal/mol; energy change -20.5 kcal/mol

CC=[C:1]=[O:2].[BrH:3] → C/C=[C:1](/[OH:2])[Br:3] (addition): broken Br3-H4; formed C1-Br3, O2-H4; activation energy 32.0 kcal/mol; energy change -11.1 kcal/mol